[R]CS with pyrrole (addition): calculated barriers for 9 substituents R (gas phase, no zero-point energy; relative to separate molecules; lowest routes found; machine-learned potential, ±0.7 kcal/mol)

R = ethyl: CCCS.c1cc[nH]c1 → CCCSC1C=CCN1

| R | barrier (kcal/mol) | reaction energy (kcal/mol) |
|---|---|---|
| isopropyl | 40.2 | 3.9 |
| trifluoromethoxy | 32.0 | 2.6 |
| hydroxymethyl | 36.8 | 4.4 |
| propargyl | 39.0 | 4.4 |
| phenoxy | 30.9 | 4.1 |
| trifluoromethyl | 34.6 | 3.0 |
| formyl | 39.6 | 4.0 |
| acetyl | 37.5 | 3.1 |
| ethyl | 39.8 | 4.5 |